Lowest calculated barriers found (electronic energies, gas phase; products apart; closed-shell steps only; machine-learned potential)

{"reactant": "O=C1COCC=NO1", "reactions_kcal_mol": [{"product": "C1=NCOC1.O=C=O", "barrier": 42.6, "reaction_energy": -56.5, "error": 2.1, "type": "loss of carbon dioxide"}, {"product": "[O-]C1=COCC=[NH+]O1", "barrier": 51.9, "reaction_energy": 48.1, "error": 2.1, "type": "hydrogen shift"}, {"product": "O=NC1COCC1=O", "barrier": 52.3, "reaction_energy": 12.8, "error": 0.6, "type": "[1,3] shift of a group"}, {"product": "O=CCO/C=C\\N=O", "barrier": 60.1, "reaction_energy": 28.2, "error": 0.6}, {"product": "N#CCOCC(=O)O", "barrier": 66.3, "reaction_energy": -46.3, "error": 0.6}]}